Easiest reactions found, calculated (gas phase, no zero-point energy; products apart; closed-shell steps only; from a machine-learned potential)

# CC[C@](C)(F)[C@@](N)(CCl)SN
  CCC(C)(F)/C(N)=C/Cl.[NH3+][S-]   barrier 1.78 ± 0.03 eV, ΔE 1.43 ± 0.03 eV
  C=C(CC)C(N)(CCl)SN.F   barrier 2.41 ± 0.03 eV, ΔE 0.67 ± 0.03 eV
  CCC(C)(F)/C(N)=C/Cl.NS   barrier 2.48 ± 0.03 eV, ΔE 0.80 ± 0.03 eV
  C/C=C(\C)C(N)(CCl)SN.F   barrier 2.64 ± 0.03 eV, ΔE 0.69 ± 0.03 eV
  CCC(C)F.N=C(CCl)SN   barrier 4.48 ± 0.03 eV, ΔE 0.62 ± 0.03 eV
  CCC(C)(F)C(=N)SN.CCl   barrier 4.63 ± 0.03 eV, ΔE 0.46 ± 0.03 eV

# C/C(O)=N/C(=C=C(F)Br)CO
  CC(=O)/N=C(\C=C(/F)Br)CO   barrier 0.53 ± 0.03 eV, ΔE -1.00 ± 0.03 eV
  CC(=O)/N=C(/C=C(\F)Br)CO   barrier 1.91 ± 0.03 eV, ΔE -0.95 ± 0.03 eV
  C=O.CC(O)N=C=C=C(F)Br   barrier 3.07 ± 0.03 eV, ΔE 1.64 ± 0.03 eV

# CCB1CC(OC)N1
  C=[B-](CC)/[NH+]=C/OC   barrier 1.82 ± 0.02 eV, ΔE 1.23 ± 0.02 eV
  C=COC.CCB=N   barrier 2.58 ± 0.02 eV, ΔE 1.02 ± 0.02 eV
  CC[BH-]1CC(OC)=[NH+]1   barrier 2.59 ± 0.02 eV, ΔE 0.66 ± 0.02 eV
  CC=BNC(C)OC   barrier 3.18 ± 0.02 eV, ΔE 1.13 ± 0.02 eV
  CCB=NC(C)OC   barrier 3.79 ± 0.02 eV, ΔE 0.22 ± 0.02 eV

# OC1CCCOC1
  C1=CCOCC1.O   barrier 3.24 ± 0.01 eV, ΔE 0.59 ± 0.01 eV
  C1=COCCC1.O   barrier 3.39 ± 0.01 eV, ΔE 0.39 ± 0.01 eV
  C=CCC(O)CO   barrier 3.54 ± 0.01 eV, ΔE 0.43 ± 0.01 eV
  C=C(O)CCCO   barrier 3.81 ± 0.01 eV, ΔE 0.26 ± 0.01 eV
  CCCOCC=O   barrier 3.90 ± 0.01 eV, ΔE 0.53 ± 0.01 eV
  CC(O)CCC=O   barrier 3.91 ± 0.09 eV, ΔE -0.09 ± 0.01 eV
  COCCCC=O   barrier 4.11 ± 0.01 eV, ΔE 0.49 ± 0.01 eV
  CC1(O)CCCO1   barrier 4.19 ± 0.01 eV, ΔE -0.44 ± 0.01 eV
  OCC1CCOC1   barrier 4.53 ± 0.01 eV, ΔE 0.24 ± 0.01 eV

# CNC(C)C(=O)C(C)=N
  C=[NH+]C(C)/C([O-])=C(/C)N   barrier 1.79 ± 0.03 eV, ΔE 1.76 ± 0.09 eV
  CN/C(C)=C(/O)C(C)=N   barrier 3.34 ± 0.03 eV, ΔE 0.16 ± 0.03 eV
  C=CNC.CC(=N)C=O   barrier 3.63 ± 0.03 eV, ΔE 1.12 ± 0.03 eV
  C.CNC(C)C(=O)C#N   barrier 4.41 ± 0.03 eV, ΔE 0.57 ± 0.03 eV

# CC1=C(O)OCCOC1C
  CC(=C=O)C(C)OCCO   barrier 1.86 ± 0.02 eV, ΔE 0.35 ± 0.02 eV
  C=CO[C@H](C)[C@H](C)C(=O)O   barrier 1.90 ± 0.02 eV, ΔE -0.81 ± 0.02 eV
  C[C@H]1C(=O)OCCO[C@H]1C   barrier 2.15 ± 0.02 eV, ΔE -0.90 ± 0.02 eV
  C=C/C(C)=C(/O)OCCO   barrier 3.09 ± 0.02 eV, ΔE 0.38 ± 0.02 eV
  C.CC1=COCCOC1=O   barrier 4.06 ± 0.02 eV, ΔE -0.18 ± 0.02 eV